Computed reactions and their energies (gas phase, no zero-point energy; products apart; ±3 kJ/mol)

reaction, reaction energy (kJ/mol)
CC/C(COC)=C(\C)OCN -> C=N.CCC(COC)C(C)=O | 19
CC/C(COC)=C(\C)OCN -> C=C(CC)C(C)OCN.C=O | 53